Calculated reactions, lowest barriers found (electronic energies, gas phase; relative to separate molecules; ±3 kJ/mol)

From NO.O=C1C=C(Cl)C(=O)O1

| product | barrier (kJ/mol) | reaction energy (kJ/mol) | kind |
|---|---|---|---|
| O=C(O)/C=C(/Cl)C(=O)NO | 97 | -50 |  |
| O=C1C=C(Cl)C(O)(NO)O1 | 134 | -34 | addition |
| NOC(=O)/C(Cl)=C\C(=O)O | 144 | -51 |  |
| NOC1(O)OC(=O)C=C1Cl | 161 | -40 | addition |
| O=C1CC(Cl)(NO)C(=O)O1 | 166 | -84 | addition |